Isomers by computed energy, kcal/mol (gas phase, no zero-point energy; best shapes found; ±0.6 kcal/mol)

isomer,energy
CC(C=S)C(C)(C)O,0.0
C/C(=C/S)C(C)(C)O,0.9
C[C@@H]1[C@@H](S)OC1(C)C,4.8

isomer,energy
CC#CCC(=O)N(C)CNC(C)=O,0.0
C=C([O-])[NH2+]CN(C)C(=O)CC#CC,41.7
CC#CCC(=O)[NH+](C)C/N=C(/C)[O-],54.5

isomer,energy
CCN(C)C(=O)C[SiH2]F,0.0
CN(CCF)C(=O)C[SiH3],52.3
C=C(O[SiH3])N(C)CCF,56.1
CN(CCF)/C(O)=C/[SiH3],73.3

isomer,energy
CC(=O)N(C)Cc1ccncc1,0.0
CN1C=C2C=CN=C[C@@H]2[C@]1(C)O,32.5
C=C1C=CN=CC1O/C(C)=N\C,54.8